Isomers, calculated energies in kcal/mol (electronic energies, gas phase; best shapes found; from a machine-learned potential, ±0.6 kcal/mol)

| isomer | energy |
|---|---|
| O=C(F)SPCCl | 0.0 |
| O=C(F)C(Cl)PS | 2.2 |
| O[C@]1(F)SP[C@H]1Cl | 14.5 |

| isomer | energy |
|---|---|
| CC1=[O+][BH-](O)C(Cl)=C1 | 0.0 |
| CC(=O)/C=C(/Cl)BO | 4.5 |
| C=C(Cl)BOC(C)=O | 6.1 |
| CC1(O)C=C(Cl)BO1 | 6.3 |
| C[C@]12OB[C@H](Cl)[C@H]1O2 | 22.6 |